Calculated reactions, lowest barriers found (gas phase, electronic energies; reactants and products apart; closed-shell steps only)

Start: C=C(NC)OC#CSSC

| product | reaction energy (eV) | barrier (eV) | kind |
|---|---|---|---|
| C=C=NC.CSSC=C=O | -0.48 ± 0.03 | 1.23 ± 0.03 |  |
| C=C(NC)OC=C=S.C=S | +0.80 ± 0.03 | 1.58 ± 0.03 |  |
| C/N=C(/C)OC#CSSC | -0.32 ± 0.03 | 2.72 ± 0.03 | [1,3] hydrogen shift |

Start: CCN/C=C1\CCON1

| product | reaction energy (eV) | barrier (eV) | kind |
|---|---|---|---|
| CCNCC(=N)CC=O | -1.70 ± 0.03 | 1.28 ± 0.03 |  |
| CCNC1OCCC1=N | -1.81 ± 0.03 | 1.35 ± 0.09 | [1,3] shift of a group |
| CCN[C@@H]1[C@@H]2CCON12 | +0.42 ± 0.03 | 2.86 ± 0.03 |  |
| C.C=N/C=C1\CCON1 | +0.63 ± 0.03 | 3.67 ± 0.09 | loss of methane |

Start: CPOC(F)(C=N)C=O

| product | reaction energy (eV) | barrier (eV) | kind |
|---|---|---|---|
| C#N.CPO/C(F)=C\O | +0.73 ± 0.03 | 1.81 ± 0.03 | loss of hydrogen cyanide |
| C#N.CPO/C(F)=C/O | +0.74 ± 0.03 | 1.86 ± 0.03 | loss of hydrogen cyanide |
| CP1O[C@@](F)(C=N)[C@H]1O | -0.13 ± 0.03 | 2.03 ± 0.03 |  |
| CP1O[C@@](F)(C=N)[C@@H]1O | -0.20 ± 0.03 | 2.20 ± 0.03 |  |
| CPO[C@@]1(F)C=N[C@H]1O | +0.41 ± 0.03 | 3.36 ± 0.03 |  |

Start: C/C(=C\O)CC(C)O

| product | reaction energy (eV) | barrier (eV) | kind |
|---|---|---|---|
| C=C(C)CO.CC=O | +0.84 ± 0.01 | 2.13 ± 0.01 | loss of acetaldehyde |
| C[C@@H]1C[C@@H](C)[C@H](O)O1 | -0.62 ± 0.01 | 2.94 ± 0.01 |  |
| C/C=C\C(C)=C\O.O | +0.62 ± 0.01 | 3.12 ± 0.02 | loss of water |
| C=CC/C(C)=C/O.O | +0.72 ± 0.01 | 3.14 ± 0.01 | loss of water |
| CC(C)=CO.CC=O | +0.65 ± 0.01 | 3.89 ± 0.01 | loss of acetaldehyde |
| C.C/C(=C\O)CC=O | +0.57 ± 0.01 | 4.00 ± 0.01 | loss of methane |
| C.CC(O)CC=C=O | +0.63 ± 0.01 | 4.08 ± 0.02 | loss of methane |

Start: Bn1cc[nH]os1.C[C@@H]1N[C@@H]1Cl

| product | reaction energy (eV) | barrier (eV) | kind |
|---|---|---|---|
| CC([BH2-]n1cc[nH]os1)/[NH+]=C\Cl | -0.28 ± 0.04 | 1.85 ± 0.04 |  |
| CC1=NC1Cl.[BH3-][N+]1=CCNOS1 | +1.37 ± 0.04 | 2.73 ± 0.04 |  |

Start: C=CO/C(=C/F)CN

| product | reaction energy (eV) | barrier (eV) | kind |
|---|---|---|---|
| NC[C@@]12O[C@@H]1C[C@@H]2F | +0.19 ± 0.02 | 2.46 ± 0.03 |  |
| CC1NC/C(=C\F)O1 | -0.88 ± 0.02 | 2.47 ± 0.02 |  |
| CC=O.NC=C=CF | +0.65 ± 0.02 | 2.66 ± 0.02 | loss of acetaldehyde |
| C#C.NCC(=O)CF | +0.76 ± 0.02 | 2.69 ± 0.03 | loss of acetylene |
| CC=O.NCC#CF | +1.44 ± 0.02 | 3.13 ± 0.02 | loss of acetaldehyde |
| C=CO/C=C/F.C=N | +1.08 ± 0.02 | 4.71 ± 0.02 |  |

Start: O=C=C=NC1=C=CO1

| product | reaction energy (eV) | barrier (eV) | kind |
|---|---|---|---|
| O=C=C=NC#CC=O | -2.62 ± 0.09 | 0.39 ± 0.09 | ring opening |
| [O-]C1=C=[N+]=C2OC=C12 | -0.86 ± 0.09 | 0.58 ± 0.09 | ring closure (ring of 5) |
| C#CC(=O)N=C=C=O | -2.97 ± 0.09 | 0.70 ± 0.09 | ring opening |

Start: CCSC1CC(OC)=C(C)O1

| product | reaction energy (eV) | barrier (eV) | kind |
|---|---|---|---|
| CCS[C@@H]1C[C@@]1(OC)C(C)=O | +0.21 ± 0.03 | 2.18 ± 0.09 | [1,3] shift of a group |
| CCS[C@@H]1C[C@]1(OC)C(C)=O | +0.23 ± 0.03 | 2.20 ± 0.09 | [1,3] shift of a group |
| CCS/C=C\C(OC)C(C)=O | -0.04 ± 0.03 | 3.01 ± 0.03 |  |
| C=C.COC1=C(C)OC(S)C1 | +1.14 ± 0.03 | 3.39 ± 0.04 | loss of ethylene |
| CCSC1C=C([OH+]C)[C-](C)O1 | +4.05 ± 0.04 | 4.32 ± 0.03 | [1,3] hydrogen shift |
| COC1=C(C)CCSC(O)C1 | -0.25 ± 0.03 | 4.46 ± 0.03 |  |